Computed reactions, easiest found (electronic energies, gas phase; relative to the pair in contact; products in contact)

Reactant: C=C/C=C/F.C[S-]
Product: C=C[CH-]C(F)SC
Barrier: 7.9 ± 0.5 kcal/mol
Reaction energy: 4.1 ± 0.5 kcal/mol

Reactant: C=C/C=C/F.C[S-]
Product: FC/C=C\CC[S-]
Barrier: 35.0 ± 0.5 kcal/mol
Reaction energy: -18.9 ± 0.5 kcal/mol

Reactant: C=C/C=C/F.C[S-]
Product: C/C=C\[CH-]F.C=S
Barrier: 35.4 ± 0.5 kcal/mol
Reaction energy: 33.1 ± 2.1 kcal/mol

Reactant: C=C/C=C/F.C[S-]
Product: F/C=C/CCC[S-]
Barrier: 76.3 ± 0.5 kcal/mol
Reaction energy: -18.1 ± 0.5 kcal/mol